Calculated reactions and barriers (gas phase, electronic energies; relative to separate molecules; products apart, ions in contact; closed-shell steps only; from a machine-learned potential)

C[SiH2:1][CH:2]1CN[SiH2][O:3]1 → C[SiH:1]1[CH2:2]CN[SiH2][O:3]1 (rearrangement): broken Si1–H4, C2–O3; formed Si1–O3, C2–H4; activation energy 53.2 ± 0.5 kcal/mol   energy change -55.5 ± 0.5 kcal/mol

C[SiH2:1][CH:2]1O[SiH2][NH:4][CH2:3]1 → C[SiH2:1][NH:4][SiH2]O[CH:2]=[CH2:3] (rearrangement): broken Si1–C2, C3–N4; formed Si1–N4; activation energy 57.6 ± 0.5 kcal/mol   energy change -16.5 ± 0.5 kcal/mol

C1N[SiH2:2]OC1[SiH2][CH3:1] → C1N[Si@H:2]2O[C@@H]1[SiH2][CH2:1]2.[H:3][H:4] (loss of hydrogen): broken C1–H3, Si2–H4; formed C1–Si2, H3–H4; activation energy 65.6 ± 0.5 kcal/mol   energy change 14.7 ± 0.5 kcal/mol

C[SiH2][CH:1]1[CH2:2]N[SiH2][O:3]1 → C[SiH2]/[CH:1]=[CH:2]/N[SiH2][OH:3] (rearrangement): broken C1–O3, C2–H4; formed O3–H4; activation energy 72.7 ± 0.5 kcal/mol   energy change -10.6 ± 0.5 kcal/mol

C[SiH2][CH:1]1O[SiH2][NH:3][CH2:2]1 → C[SiH2][C:1](O[SiH2][NH2:3])=[CH2:2] (rearrangement): broken C1–H4, C2–N3; formed N3–H4; activation energy 75.2 ± 0.5 kcal/mol   energy change -0.9 ± 0.5 kcal/mol

C[SiH2][CH:1]1O[SiH2][NH:3][CH2:2]1 → C[SiH2][CH2:1]O[SiH2][N:3]=[CH2:2] (rearrangement): broken C1–C2, N3–H4; formed C1–H4; activation energy 105.5 ± 0.5 kcal/mol   energy change 17.7 ± 0.5 kcal/mol

---

CC#C[C:1](C=[O:4])(CC)[CH:2]=[NH:3] → CC#C/[C:1](=C\[OH:4])CC.[CH:2]#[N:3] (loss of hydrogen cyanide): broken C1–C2, N3–H5; formed O4–H5; activation energy 39.0 ± 0.7 kcal/mol   energy change 9.1 ± 0.7 kcal/mol

---

CC(S)C(N)[NH2:1].C[C:2](OCO)=[NH:3] → C[C@H](S)[C@H](N)[NH:1][C@:2](C)(OCO)[NH2:3] (addition): broken N1–H4; formed N1–C2, H4–N3; activation energy 54.6 ± 0.8 kcal/mol   energy change -4.4 ± 0.8 kcal/mol

---

C=[C:1]=C1C[CH2:2]1.CCO[CH:3]([OH:4])[Br:5] → C=[CH:1]C1=[CH:2]C1.CCO[CH:3]=[O:4].[BrH:5] (loss of hydrogen bromide): broken C2–H6, C3–Br5, O4–H7; formed C1–H7, H6–Br5; activation energy 26.8 ± 0.8 kcal/mol   energy change -1.7 ± 0.8 kcal/mol

C=[C:1]=[C:2]1CC1.CCOC(Br)[OH:3] → C=[CH:1][C:2]1([O:3]C(Br)OCC)CC1 (addition): broken O3–H4; formed C1–H4, C2–O3; activation energy 52.9 ± 0.8 kcal/mol   energy change -34.3 ± 0.8 kcal/mol

C1CC1=[C:2]=[CH2:1].CCOC(Br)[OH:3] → CCOC(Br)[O:3][CH2:1][CH:2]=C1CC1 (addition): broken O3–H4; formed C1–O3, C2–H4; activation energy 57.8 ± 0.8 kcal/mol   energy change -22.6 ± 0.8 kcal/mol

---

C[CH:1]([OH:2])[N:3]1CCOC(Cl)=[N:4]1 → C[CH:1]=[O:2].Cl[C-]1OCC[N:3]=[NH+:4]1 (loss of acetaldehyde): broken C1–N3, O2–H5; formed N4–H5; activation energy 42.7 ± 0.7 kcal/mol   energy change 46.4 ± 0.7 kcal/mol

C[CH:1]([OH:2])[N:3]1CCOC(Cl)=N1 → C[CH:1]=[O:2].ClC1=N[NH:3]CCO1 (loss of acetaldehyde): broken C1–N3, O2–H4; formed N3–H4; activation energy 47.7 ± 0.7 kcal/mol   energy change 18.1 ± 0.7 kcal/mol

ClC1=NN([CH:2]([CH3:1])[OH:3])CCO1 → ClC1=NN([CH:2]=[CH2:1])CCO1.[OH2:3] (loss of water): broken C1–H4, C2–O3; formed O3–H4; activation energy 57.2 ± 0.7 kcal/mol   energy change 18.3 ± 0.7 kcal/mol

O[CH:2]([CH3:1])[N:3]1CCOC(Cl)=N1 → ClC1=N[NH:3]CCO1.O[CH:2]=[CH2:1] (fragmentation): broken C1–H4, C2–N3; formed N3–H4; activation energy 78.6 ± 0.7 kcal/mol   energy change 27.4 ± 0.7 kcal/mol

---

N=C1C=[C:2]=NC1.NCCCN[PH2:1] → N=C1C=[CH:2][N-]C1.NCCC[NH+]=[PH:1] (hydrogen transfer between molecules): broken P1–H3; formed H3–C2; activation energy -1.1 ± 2.2 kcal/mol   energy change -38.7 ± 2.2 kcal/mol

---

CC(C)/N=[C:1]1\[CH2:2][CH2:3][CH:4]1C → CC(C)N=[C:1]=[CH:4]C.[CH2:2]=[CH2:3] (retro-[2+2] cycloaddition): broken C1–C2, C3–C4; activation energy 65.9 ± 0.6 kcal/mol   energy change 32.0 ± 0.6 kcal/mol

CC(C)/[N:1]=C1\CC[CH:2]1C → CC(C)[NH:1]C1=[C:2](C)CC1 ([1,3] hydrogen shift): broken C2–H3; formed N1–H3; activation energy 84.0 ± 0.6 kcal/mol   energy change 5.6 ± 0.6 kcal/mol

CC1C[CH2:3]/C1=N\[CH:1](C)[CH3:2] → CC1C[CH:3]=C1/N=[CH:1]\C.[CH4:2] (loss of methane): broken C1–C2, C3–H4; formed C2–H4; activation energy 85.1 ± 0.7 kcal/mol   energy change 25.7 ± 0.6 kcal/mol

---

OC[CH:2](/N=C\C=[CH2:1])[Br:3] → OC/[CH:2]=N/C=C\[CH2:1][Br:3] ([1,5] shift of a group): broken C2–Br3; formed C1–Br3; activation energy 27.8 ± 0.6 kcal/mol   energy change -3.5 ± 0.6 kcal/mol

OC[CH:2](/N=C\C=[CH2:1])[Br:3] → OC/[CH:2]=N\C=C/[CH2:1][Br:3] ([1,5] shift of a group): broken C2–Br3; formed C1–Br3; activation energy 30.7 ± 0.6 kcal/mol   energy change 0.8 ± 0.6 kcal/mol

C=[CH:1]/C=N\[CH:2](CO)[Br:3] → C=[C:1]=C/N=[CH:2]/CO.[BrH:3] (loss of hydrogen bromide): broken C1–H4, C2–Br3; formed Br3–H4; activation energy 48.4 ± 0.6 kcal/mol   energy change 31.2 ± 0.6 kcal/mol

O[CH2:3][CH:2](Br)/N=C\C=[CH2:1] → O[CH2:3][CH2:1]/C=C\N=[CH:2]\Br ([1,5] shift of a group): broken C2–C3; formed C1–C3; activation energy 65.7 ± 0.6 kcal/mol   energy change 0.5 ± 0.6 kcal/mol